Isomers by computed energy, kJ/mol (gas phase, electronic energies; best shapes found; ±3 kJ/mol)

C[C@]12CCC[C@H](BO1)C2 < C[C@H]1C[C@H]2BO[C@@H]1CC2 < CC1=CCCC(BO)C1 < C=C1CCCC(BO)C1 < CC12CCCB(CC1)O2 < CC1=CCCC(C)BO1
0, 17, 31, 36, 64, 83

C1=C2CCCN=C2CN1 < C=C1C=NC/C1=N/CC < C=C1C2=NCCC1NC2 < C=C=C(CNC=C)N=C < CC1=C2CNC1CC=N2 < C=C1[C@H]2CCN[C@@]13CN23
0, 76, 196, 245, 282, 311